Calculated reactions, lowest barriers found (gas phase, electronic energies; products apart)

**CC1=NC1CCl**
* CC1=NCC1Cl, barrier 48.5 ± 2.1 kcal/mol; ΔE = -11.5 ± 0.4 kcal/mol
* C=C/N=C(/C)Cl, barrier 50.1 ± 0.4 kcal/mol; ΔE = -21.4 ± 0.4 kcal/mol
* CC#[N+][CH-]CCl, barrier 52.8 ± 0.5 kcal/mol; ΔE = +14.3 ± 0.4 kcal/mol
* C=C1N=C1C.Cl, barrier 75.8 ± 0.5 kcal/mol; ΔE = +24.8 ± 0.4 kcal/mol
* CC(=N)/C=C/Cl, barrier 76.6 ± 2.1 kcal/mol; ΔE = -21.0 ± 0.4 kcal/mol

**CN[C@@H]1OC(N)(N)O[C@]1(F)S**
* CNC1OC(N)(N)OC1=S.F, barrier 39.5 ± 0.8 kcal/mol; ΔE = +7.1 ± 0.8 kcal/mol
* CNC(OC(N)(N)O)C(F)=S, barrier 44.8 ± 0.8 kcal/mol; ΔE = +13.7 ± 0.8 kcal/mol
* CNC(OC(=N)N)C(=O)S.F, barrier 57.0 ± 0.8 kcal/mol; ΔE = +8.5 ± 0.8 kcal/mol